Calculated reactions, lowest barriers found (electronic energies, gas phase; products apart; closed-shell steps only; machine-learned potential)

reactant: C#CSNC(=C=O)NO
product: [NH-]C(=C=O)N[S+]=C=CO
barrier: 196 ± 3 kJ/mol
reaction energy: -60 ± 9 kJ/mol

reactant: C#CSNC(=C=O)NO
product: C#CSNC#CO.N=O
barrier: 259 ± 3 kJ/mol
reaction energy: 256 ± 3 kJ/mol